Loss of formaldehyde, calculated (electronic energies, gas phase; reactants and products apart; closed-shell steps only; from a machine-learned potential)

(reaction energy, barrier; eV)
C#CC(=C)C(=N)N(C#N)OC>>C#CC(=C)/C(N)=N\C#N.C=O  -1.67 ± 0.03  1.51 ± 0.03
CN(C#N)C(=O)N(C)CO>>C/N=C(/O)N(C)C#N.C=O  +1.83 ± 0.03  1.68 ± 0.03
C=N[C@@H]1C[C@](CC)(SCO)O1>>C=NC(O)CC(=S)CC.C=O  +0.55 ± 0.03  1.78 ± 0.03
CS(=O)(=O)/C=C\O.[CH2-][S+](C)C>>C=O.CS(=O)/C=C\O.CSC  -0.77 ± 0.03  1.85 ± 0.03
C=C([SiH3])C(CO)=C(C)C>>C=C([SiH3])C=C(C)C.C=O  +0.78 ± 0.03  3.54 ± 0.09
OCc1ccc(B(O)O)cc1>>C=O.OB(O)c1ccccc1  +0.85 ± 0.03  3.93 ± 0.03
C/N=C(\C)C(C)CO>>C=O.CC/C(C)=N/C  +0.97 ± 0.02  4.12 ± 0.02
CC(Cl)(CO)CP1CC1>>C=O.CC(Cl)CP1CC1  +1.02 ± 0.03  4.28 ± 0.03